Calculated reactions, lowest barriers found (gas phase, electronic energies; reactants and products apart; closed-shell steps only)

CP1CC1(C)F.ClN1N=CN1

| product | reaction energy (kcal/mol) | barrier (kcal/mol) | kind |
|---|---|---|---|
| CC(F)CP(C)N1C=NN1Cl | -36.8 ± 0.8 | 50.1 ± 0.8 |  |


CSSC(C)(N)N(C)O

| product | reaction energy (kcal/mol) | barrier (kcal/mol) | kind |
|---|---|---|---|
| C=C(N)N(C)O.CSS | 23.4 ± 0.6 | 28.6 ± 0.7 |  |
| C=NC(C)(N)SSC.O | -23.0 ± 0.6 | 58.9 ± 0.6 | loss of water |


C/C(Br)=C(\Cl)PS

| product | reaction energy (kcal/mol) | barrier (kcal/mol) | kind |
|---|---|---|---|
| CC(Br)C(Cl)=[PH]=S | 5.7 ± 0.5 | 55.7 ± 2.1 | [1,4] hydrogen shift |
| CC(S)(Br)C(=P)Cl | 17.7 ± 0.5 | 58.7 ± 0.5 | [1,3] shift of a group |
| CC(Br)=C=[PH](S)Cl | 21.0 ± 0.5 | 60.2 ± 0.5 | [1,2] shift of a group |
| CC(Br)=C=PS.Cl | 20.3 ± 0.5 | 60.6 ± 0.5 | loss of hydrogen chloride |
| C/C(Br)=C\Cl.P=S | 21.9 ± 0.5 | 60.8 ± 0.5 |  |
| C=C(Br)C(=P)Cl.S | 35.8 ± 0.5 | 62.4 ± 0.5 | loss of hydrogen sulfide |


C[C@]1(N)O[C@@H](N=O)C=C1P

| product | reaction energy (kcal/mol) | barrier (kcal/mol) | kind |
|---|---|---|---|
| CC(=N)/C(P)=C\C(O)N=O | 11.8 ± 0.7 | 57.4 ± 0.7 |  |